Computed reactions, easiest found (gas phase, electronic energies; products apart, ions in contact; closed-shell steps only)

Start: CC(C)(O)C(=O)C(=N)C1CS1
1. CC(C)=O.NC(=C=O)C1CS1; reaction energy +116 ± 3 kJ/mol, barrier 224 ± 3 kJ/mol
2. CC(C)(O)C(=O)C(=N)CC=S; reaction energy +16 ± 3 kJ/mol, barrier 244 ± 3 kJ/mol
3. CC(C)(O)C(=O)C(=N)/C=C\S; reaction energy +11 ± 3 kJ/mol, barrier 245 ± 9 kJ/mol
4. C=C(S)C(=N)C(=O)C(C)(C)O; reaction energy +24 ± 3 kJ/mol, barrier 265 ± 9 kJ/mol
5. CC1(C)O[C@](N)([C@@H]2CS2)C1=O; reaction energy +29 ± 3 kJ/mol, barrier 269 ± 3 kJ/mol
6. CC(C)(O)C(=O)/C(N)=C/C=S; reaction energy -23 ± 3 kJ/mol, barrier 293 ± 9 kJ/mol
7. C=C(C)C(=O)C(=N)C1CS1.O; reaction energy +76 ± 3 kJ/mol, barrier 306 ± 3 kJ/mol

---

Start: CO[C@H]1CNCO[C@@H]1C
1. C=NC[C@H](OC)[C@@H](C)O; reaction energy +49 ± 3 kJ/mol, barrier 280 ± 3 kJ/mol
2. CC1C=CNCO1.CO; reaction energy +61 ± 3 kJ/mol, barrier 333 ± 3 kJ/mol
3. CCC(CNC=O)OC; reaction energy -62 ± 3 kJ/mol, barrier 440 ± 9 kJ/mol

---

Start: CON[C@](O)(OC)[C@H]1C[C@@H]1O
1. CO.CONC(=O)[C@H]1C[C@@H]1O; reaction energy +8 ± 3 kJ/mol, barrier 174 ± 3 kJ/mol
2. CO/N=C(/OC)[C@H]1C[C@@H]1O.O; reaction energy +11 ± 3 kJ/mol, barrier 216 ± 3 kJ/mol
3. CO/N=C(\OC)[C@H]1C[C@@H]1O.O; reaction energy +32 ± 3 kJ/mol, barrier 227 ± 3 kJ/mol
4. CON/C(OC)=C1\CC1O.O; reaction energy +129 ± 3 kJ/mol, barrier 321 ± 3 kJ/mol

---

Start: SCCCCl
1. C=CCS.Cl; reaction energy +81 ± 1 kJ/mol, barrier 257 ± 2 kJ/mol
2. CC1CS1.Cl; reaction energy +60 ± 1 kJ/mol, barrier 279 ± 2 kJ/mol
3. C1CSC1.Cl; reaction energy +77 ± 2 kJ/mol, barrier 289 ± 1 kJ/mol
4. C=CCCl.S; reaction energy +95 ± 1 kJ/mol, barrier 306 ± 2 kJ/mol
5. Cl.SC1CC1; reaction energy +107 ± 1 kJ/mol, barrier 327 ± 2 kJ/mol
6. C=C.C=[SH+].[Cl-]; reaction energy +324 ± 1 kJ/mol, barrier 332 ± 1 kJ/mol
7. CC(S)CCl; reaction energy -4 ± 1 kJ/mol, barrier 400 ± 1 kJ/mol